Calculated reactions, lowest barriers found (electronic energies, gas phase; relative to separate molecules; closed-shell steps only; from a machine-learned potential)

# C=C/C=C/OC.NC1CN1

| product | barrier (kcal/mol) | reaction energy (kcal/mol) | kind |
|---|---|---|---|
| C/C=C\[C@@H](OC)[C@H]1N[C@@H]1N | 53 ± 1 | -21 ± 1 | addition |
| COC/C=C/CN1CC1N | 66 ± 1 | -12 ± 1 | addition |

* * *

# C1N[C@@H]1[C@H]1CO1.C=C/C=C/OC

| product | barrier (kcal/mol) | reaction energy (kcal/mol) | kind |
|---|---|---|---|
| C/C=C\[C@@H](OC)[C@H]1N[C@@H]1[C@H]1CO1 | 58 ± 1 | -21 ± 1 | addition |
| CO/C=C/[C@H](C)[C@H]1O[C@H]1[C@@H]1CN1 | 61 ± 2 | -23 ± 1 | addition |

* * *

# C=C/C=C\OC.CC1CN1

| product | barrier (kcal/mol) | reaction energy (kcal/mol) | kind |
|---|---|---|---|
| COC/C=C\C[C@@H]1N[C@@H]1C | 66 ± 1 | -17 ± 1 | addition |

* * *

# C=C/C=C/OC.FC(F)(F)C1CN1

| product | barrier (kcal/mol) | reaction energy (kcal/mol) | kind |
|---|---|---|---|
| C/C=C\[C@@H](OC)[C@H]1N[C@H]1C(F)(F)F | 56 ± 1 | -18 ± 1 | addition |

* * *

# C=C/C=C\OC.FC(F)(F)C1CN1

| product | barrier (kcal/mol) | reaction energy (kcal/mol) | kind |
|---|---|---|---|
| C/C=C\[C@@H](OC)[C@@]1(C(F)(F)F)CN1 | 59 ± 1 | -18 ± 1 | addition |
| COC/C=C\C[C@@H]1N[C@H]1C(F)(F)F | 63 ± 1 | -18 ± 1 | addition |
| C=C[C@@H]1C[C@@H](C(F)(F)F)N[C@@H]1OC | 63 ± 2 | -50 ± 1 |  |

* * *

# C=C/C=C/OC.OC1CN1

| product | barrier (kcal/mol) | reaction energy (kcal/mol) | kind |
|---|---|---|---|
| COC/C=C\CN1CC1O | 51 ± 1 | -10 ± 1 | addition |
| COC/C=C\C[C@@H]1N[C@H]1O | 60 ± 1 | -19 ± 1 | addition |
| COC/C=C\C[C@@H]1N[C@@H]1O | 61 ± 1 | -17 ± 1 | addition |
| COC/C=C\CC1(O)CN1 | 62 ± 1 | -21 ± 1 | addition |
| C=C[C@@H](COC)O[C@@H]1CN1 | 62 ± 1 | -7 ± 1 | addition |